Calculated barriers (gas phase, no zero-point energy; relative to separate molecules; machine-learned potential, ±0.04 eV)

**Br.COC(=O)OCc1ccncc1**
  COC(=O)OCC1(Br)C=CN=CC1   activation energy 1.89 eV
  COC(=O)OCC1=CC=NC(Br)C1   activation energy 2.00 eV
  COC(=O)OC[C@H]1C=CN=C[C@@H]1Br   activation energy 2.36 eV
  COC(=O)OCC1C=CN(Br)C=C1   activation energy 2.60 eV